Computed reactant, transition state and product (gas phase, no zero-point energy; from a machine-learned potential, ±0.06 eV)

CO/C(NO)=C(/C)N → C=C(N)C(=N)OC.O (loss of water)

18
reactant, positions in Å
C 1.9 1.0 1.2
O 0.5 0.7 1.3
C -0.0 0.3 0.1
N 0.1 1.3 -0.9
O -1.1 2.2 -0.8
C -0.5 -0.9 -0.0
C -1.3 -1.4 -1.2
N -0.3 -1.9 1.0
H 2.2 1.3 2.2
H 2.1 1.8 0.5
H 2.5 0.1 0.9
H -0.1 0.8 -1.8
H -0.6 3.0 -0.6
H -0.8 -2.2 -1.7
H -1.5 -0.6 -1.9
H -2.3 -1.8 -0.8
H -0.1 -1.5 1.9
H -1.1 -2.5 1.1

18
transition state, 0.87 eV above the reactant
C 2.0 1.2 1.3
O 1.0 0.3 1.3
C 0.4 -0.0 0.1
N 0.8 0.6 -1.0
O -1.1 1.6 -1.9
C -0.6 -1.0 0.2
C -1.4 -1.3 -1.0
N -0.9 -1.6 1.4
H 2.3 1.3 2.3
H 1.6 2.2 0.9
H 2.8 0.9 0.7
H 0.3 0.3 -1.8
H -0.6 2.4 -1.7
H -0.8 -1.8 -1.8
H -1.7 -0.3 -1.4
H -2.3 -1.9 -0.8
H -0.4 -1.3 2.2
H -1.6 -2.2 1.5

18
product, -1.83 eV relative to the reactant
C 2.4 0.9 1.4
O 1.2 0.0 1.4
C 0.6 -0.0 0.2
N 1.0 0.6 -0.8
O -1.7 1.0 -2.6
C -0.7 -0.9 0.3
C -1.1 -1.6 -0.8
N -1.3 -0.9 1.5
H 2.7 0.8 2.4
H 2.1 1.9 1.1
H 3.1 0.5 0.7
H 0.3 0.5 -1.6
H -1.9 1.9 -2.3
H -0.6 -1.5 -1.7
H -2.0 0.5 -1.8
H -2.0 -2.2 -0.7
H -0.6 -0.7 2.3
H -1.9 -1.7 1.7

Changing bonds at start, saddle and product (Å; atoms numbered as listed): N4-O5 1.45, 2.31, 3.21; C7-H15 1.09, 1.10, 2.45; O5-H15 3.06, 2.03, 0.96